Calculated barriers (gas phase, no zero-point energy; relative to separate molecules; closed-shell steps only; machine-learned potential, ±0.6 kcal/mol)

reactant: COC(=O)OCO[C:1](C)=[O:2].[O+](=[CH2:3])[O-:4]
product: COC(=O)OCO[C:1]1(C)[O:2][CH2:3]O[O:4]1
bonds: formed C1–O4, O2–C3
barrier: -2 kcal/mol

reactant: CO[C:2](=O)[O:1]COC(C)=O.[O+](=[CH2:3])[O-:4]
product: CO[C:2](=O)[O:4]O[CH2:3][O:1]COC(C)=O
bonds: broken O1–C2; formed O1–C3, C2–O4
barrier: 13 kcal/mol

reactant: C=[O+:3][O-:4].CO[C:1](OCOC(C)=O)=[O:2]
product: C=[O:3].CO[C:1]1(OCOC(C)=O)[O:2][O:4]1
bonds: broken O3–O4; formed C1–O4, O2–O4
barrier: 18 kcal/mol

reactant: COC(=O)O[CH2:1]OC(C)=O.[O+](=[CH2:2])[O-:3]
product: COC(=O)O[CH:1](OC(C)=O)[CH2:2]O[OH:3]
bonds: broken C1–H4; formed C1–C2, H4–O3
barrier: 27 kcal/mol

reactant: COC(=O)O[CH2:1][O:2]C(C)=[O:3].[CH2:4]=[O+:5][O-:6]
product: CC(=[O:2])[OH:3].COC(=O)O[CH:1]=[O:6].[CH2:4]=[O:5]
bonds: broken C1–O2, C1–H7, C4–H8, O5–O6; formed C1–O6, O3–H8, H7–C4
barrier: 38 kcal/mol

reactant: CC(=O)OCOC(=O)[O:1][CH3:2].[O+](=[CH2:3])[O-:4]
product: CC(=O)OCOC(=O)[O:1][CH2:3]O[O:4][CH3:2]
bonds: broken O1–C2; formed O1–C3, C2–O4
barrier: 46 kcal/mol

reactant: CC[C:1](=C=[N:2][NH:3][CH3:4])C=O
product: CC[CH:1](C#[N:2])C=O.[NH:3]=[CH2:4]
bonds: broken N2–N3, C4–H5; formed C1–H5
barrier: 32 kcal/mol

reactant: CN(C)/C(C#C[NH2:2])=[N:1]\C
product: CN(C)C(=C=C=[NH:2])[NH:1]C
bonds: broken N2–H3; formed N1–H3
barrier: 36 kcal/mol

reactant: CC1O[N:2]=[C:3]1Cl.CCC(C)(Br)[OH:1]
product: CC[C@](C)(Br)[O:1][C@:3]1(Cl)[C@@H](C)O[NH:2]1
bonds: broken O1–H4; formed O1–C3, H4–N2
barrier: 45 kcal/mol